Isomers by computed energy, kcal/mol (gas phase, no zero-point energy; best shapes found; machine-learned potential)

O/N=c1\[nH][nH]cc1CBr < O/N=C1/NNC/C1=C/Br < O=NC1=C(CBr)CNN1 < [O-]/N=C1\[NH+]=NCC1CBr < O[N-]C1=C(CBr)C[NH+]=N1 < [O-]/N=C1\N[NH+]=CC1CBr < [O-]/N=C1\N[NH2+]C\C1=C/Br
0.0, 19.7 ± 0.7, 28.3 ± 0.7, 28.4 ± 0.7, 47.8 ± 2.1, 52.0 ± 0.7, 60.4 ± 0.7